Computed reactions, easiest found (gas phase, no zero-point energy; reactants and products apart; closed-shell steps only; from a machine-learned potential)

Start: CC/C(=C\O)C(C)OC
→ C/C=C(\CC)CO.C=O: activation energy 49 ± 1 kcal/mol   ΔE 14 ± 1 kcal/mol
→ C=C/C(=C/O)CC.CO: activation energy 66 ± 1 kcal/mol   ΔE 15 ± 1 kcal/mol
→ CC[C@H](C=O)[C@@H](C)OC: activation energy 67 ± 1 kcal/mol   ΔE -7 ± 1 kcal/mol
→ C.C=C(C=O)C(C)OC: activation energy 68 ± 1 kcal/mol   ΔE 9 ± 1 kcal/mol
→ C/C=C(\C=O)CC.CO: activation energy 75 ± 1 kcal/mol   ΔE 7 ± 1 kcal/mol
→ CC[C@]1(CO)CO[C@@H]1C: activation energy 102 ± 1 kcal/mol   ΔE 2 ± 1 kcal/mol
→ CC(C)/C(=C\O)C(C)O: activation energy 106 ± 2 kcal/mol   ΔE -10 ± 1 kcal/mol

---

Start: CO/C=C(/C)O.ClC1[CH-][N+]#CO1
→ C=C(O)[C@H](OC)[C@@H]1N[C]O[C@@H]1Cl: activation energy 10 ± 1 kcal/mol   ΔE -46 ± 1 kcal/mol

---

Start: C=C1CC(=S)[C@H](S)[C@@H]1C
→ C=C1C[C@]2(S)S[C@@H]2[C@@H]1C: activation energy 32 ± 1 kcal/mol   ΔE -1 ± 1 kcal/mol
→ C/C=C(\C)CC(=S)C=S: activation energy 42 ± 1 kcal/mol   ΔE 15 ± 1 kcal/mol
→ C=C1CC(S)=C(S)C1C: activation energy 65 ± 1 kcal/mol   ΔE -1 ± 1 kcal/mol
→ C[C@@]12C[C@@H]1CC(=S)[C@@H]2S: activation energy 70 ± 1 kcal/mol   ΔE 4 ± 1 kcal/mol
→ C=C(CC)CC(=S)C=S: activation energy 80 ± 1 kcal/mol   ΔE 18 ± 1 kcal/mol

---

Start: CC=C=CPC.OC1=NNO1
→ C/C=C\C(PC)N1NOC1=O: activation energy 22 ± 1 kcal/mol   ΔE -47 ± 1 kcal/mol

---

Start: CP1CCCC1=C=O
→ C=PCCCC#CO: activation energy 64 ± 1 kcal/mol   ΔE 58 ± 1 kcal/mol
→ C=PCCCC=C=O: activation energy 70 ± 1 kcal/mol   ΔE 30 ± 1 kcal/mol
→ C=CC/C(C=O)=P/C: activation energy 86 ± 1 kcal/mol   ΔE 26 ± 1 kcal/mol

---

Start: N[C@H](O)[C@]1(N)C[C@@H](F)OC1=O
→ NC1=C(O)OC(F)C1.NC=O: activation energy 37 ± 1 kcal/mol   ΔE 27 ± 1 kcal/mol
→ N.N[C@@]1(C=O)C[C@@H](F)OC1=O: activation energy 43 ± 1 kcal/mol   ΔE 16 ± 1 kcal/mol
→ N=C[C@]1(N)C[C@@H](F)OC1=O.O: activation energy 58 ± 1 kcal/mol   ΔE 16 ± 1 kcal/mol
→ F.N[C@H](O)[C@]1(N)C=COC1=O: activation energy 59 ± 1 kcal/mol   ΔE 19 ± 1 kcal/mol
→ N[C@@H]1OC(=O)[C@@]1(N)C[C@H](O)F: activation energy 59 ± 1 kcal/mol   ΔE 11 ± 1 kcal/mol
→ N[C@H](O)[C@@](N)(C=O)CC(=O)F: activation energy 72 ± 1 kcal/mol   ΔE 8 ± 1 kcal/mol
→ N=C(C[C@H](O)F)[C@H](N)O.[C-]#[O+]: activation energy 72 ± 1 kcal/mol   ΔE 20 ± 1 kcal/mol

---

Start: C[C@]12CCCC[C@H]1CS2
→ C=C1CCCCC1CS: activation energy 54 ± 2 kcal/mol   ΔE 3 ± 1 kcal/mol
→ CC1=CCCCC1CS: activation energy 55 ± 2 kcal/mol   ΔE 2 ± 1 kcal/mol
→ C=CCCCCC(C)=S: activation energy 65 ± 2 kcal/mol   ΔE 21 ± 1 kcal/mol
→ C1CC[C@@H]2CSC[C@@H]2C1: activation energy 80 ± 1 kcal/mol   ΔE -14 ± 1 kcal/mol

---

Start: C=C(C)/C(=C\OC)C(C)OC
→ C=C(C)/C(=C\C)COC.C=O: activation energy 48 ± 1 kcal/mol   ΔE 14 ± 1 kcal/mol
→ C=C(C)/C(=C/C)COC.C=O: activation energy 51 ± 1 kcal/mol   ΔE 13 ± 1 kcal/mol
→ CO[C@H](C)C1=C(C)C[C@@H]1OC: activation energy 52 ± 1 kcal/mol   ΔE 5 ± 1 kcal/mol
→ CC/C(C)=C(\C=O)C(C)OC: activation energy 58 ± 1 kcal/mol   ΔE -20 ± 1 kcal/mol
→ C=C(C)/C(=C/C)C(OC)OC: activation energy 78 ± 2 kcal/mol   ΔE -2 ± 1 kcal/mol
→ COC(C)C1=C(C)CCOC1: activation energy 81 ± 2 kcal/mol   ΔE -19 ± 1 kcal/mol

---

Start: CCNC/N=C(/C)CN
→ C=C(C)/N=C/NCC.N: activation energy 61 ± 1 kcal/mol   ΔE -3 ± 1 kcal/mol
→ C=C=NCNCC.CN: activation energy 107 ± 1 kcal/mol   ΔE 31 ± 1 kcal/mol

---

Start: C/C=C(/C#N)OC
→ C=O.CC=C=C=N: activation energy 73 ± 1 kcal/mol   ΔE 49 ± 1 kcal/mol
→ C/C=C1/[C]NCO1: activation energy 82 ± 1 kcal/mol   ΔE 28 ± 1 kcal/mol
→ C=CC(=C=N)OC: activation energy 94 ± 1 kcal/mol   ΔE 30 ± 1 kcal/mol

---

Start: CCCC#CC(N)CC
→ C=C.C=C=CC(N)CC: activation energy 60 ± 1 kcal/mol   ΔE 28 ± 1 kcal/mol
→ C/C=C/C#CCCC.N: activation energy 75 ± 1 kcal/mol   ΔE 11 ± 1 kcal/mol
→ C#CCCC.CCC=N: activation energy 81 ± 1 kcal/mol   ΔE 21 ± 1 kcal/mol
→ CCC/C=C1/NC1CC: activation energy 92 ± 1 kcal/mol   ΔE 8 ± 1 kcal/mol

---

Start: C=C(C)/C(=N\C(C)N)OC
→ COC(/N=C(\C)N)=C(C)C: activation energy 37 ± 1 kcal/mol   ΔE -4 ± 1 kcal/mol
→ C=C(C)C(=N)OC.C=CN: activation energy 82 ± 1 kcal/mol   ΔE 18 ± 1 kcal/mol
→ C.C=C=C(/N=C(\C)N)OC: activation energy 96 ± 1 kcal/mol   ΔE 33 ± 1 kcal/mol
→ COC1=N[C@H](C)NC[C@@H]1C: activation energy 100 ± 1 kcal/mol   ΔE -16 ± 1 kcal/mol